Reactions found by calculation (gas phase, electronic energies; products apart; closed-shell steps only)

reactant: NO[C:2]1(C=[CH2:1])C[CH2:3]1
product: NO[C:2]1=C[CH2:1][CH2:3]C1
bonds: broken C2–C3; formed C1–C3
barrier: 48.1 ± 2.1 kcal/mol
reaction energy: -26.8 ± 0.5 kcal/mol

* * *

reactant: C[C@H](C[SH:3])[C@@H](C)[CH:1]=[O:2]
product: C[C@@H]1C[S:3][C@@H:1]([OH:2])[C@@H]1C
bonds: broken S3–H4; formed C1–S3, O2–H4
barrier: 34.8 ± 0.6 kcal/mol
reaction energy: -11.7 ± 0.6 kcal/mol

reactant: C[C@H](C[SH:3])[C@@H](C)[CH:1]=[O:2]
product: C[C@@H]1C[S:3][C@H:1]([OH:2])[C@@H]1C
bonds: broken S3–H4; formed C1–S3, O2–H4
barrier: 40.4 ± 0.6 kcal/mol
reaction energy: -9.8 ± 0.6 kcal/mol

* * *

reactant: C[C@H]1C/C1=C(/Cl)[C@H:1]([NH2:2])[OH:3]
product: CC1C/C1=C(/Cl)[CH:1]=[O:3].[NH3:2]
bonds: broken C1–N2, O3–H4; formed N2–H4
barrier: 44.3 ± 0.6 kcal/mol
reaction energy: 9.3 ± 0.6 kcal/mol

reactant: C[C@H]1C/C1=C(/Cl)[C@H:1]([NH2:2])[OH:3]
product: CC1C/C1=C(/Cl)[CH:1]=[NH:2].[OH2:3]
bonds: broken C1–O3, N2–H4; formed O3–H4
barrier: 55.0 ± 0.7 kcal/mol
reaction energy: 10.1 ± 0.6 kcal/mol

reactant: C[C@H]1C/[C:1]1=[C:2](/Cl)[C@H:3]([NH2:4])[OH:5]
product: C[C@H]1C[C@H:1]1[C@@:2](Cl)([CH:3]=[O:5])[NH2:4]
bonds: broken C3–N4, O5–H6; formed C1–H6, C2–N4
barrier: 64.7 ± 0.6 kcal/mol
reaction energy: -14.7 ± 0.6 kcal/mol

reactant: C[C@@H]1/C(=C(\Cl)[C@H:2](N)[OH:3])[CH2:1]1
product: CC1C(/C(Cl)=[CH:2]\N)=[CH:1]1.[OH2:3]
bonds: broken C1–H4, C2–O3; formed O3–H4
barrier: 70.2 ± 0.7 kcal/mol
reaction energy: 24.8 ± 0.6 kcal/mol

* * *

reactant: CCC(C)C1=C[CH2:1][C:2]1=O
product: CCC(C)C(C=[CH2:1])=[C:2]=O
bonds: broken C1–C2
barrier: 29.9 ± 0.4 kcal/mol
reaction energy: 0.7 ± 0.4 kcal/mol

reactant: C[CH:3](C1=[CH:4]CC1=O)[CH2:2][CH3:1]
product: C/[CH:3]=C1\C(=O)C[CH2:4]1.[CH2:1]=[CH2:2]
bonds: broken C1–H5, C2–C3; formed C4–H5
barrier: 58.6 ± 0.4 kcal/mol
reaction energy: 25.4 ± 0.4 kcal/mol

reactant: CC([CH2:1]C)[C:2]1=[CH:3]CC1=O
product: C[C@H]1[C@@H:1](C)[C@@:2]12C(=O)C[CH2:3]2
bonds: broken C1–H4; formed C1–C2, C3–H4
barrier: 83.8 ± 2.0 kcal/mol
reaction energy: 3.9 ± 0.4 kcal/mol

reactant: CC(C[CH3:1])[C:2]1=[CH:3]CC1=O
product: C[C@H]1C[CH2:1][C@@H:3]2CC(=O)[C@@H:2]12
bonds: broken C1–H4; formed C1–C3, C2–H4
barrier: 99.3 ± 0.5 kcal/mol
reaction energy: 6.8 ± 0.4 kcal/mol